Calculated relative energies of isomers, kcal/mol (electronic energies, gas phase; best shapes found)

C#CC/C(C)=[NH+]\[B-](F)(F)F < C#CCC1C[NH+]1[B-](F)(F)F < C#CCC(F)CNB(F)F < C#CCC(CF)NB(F)F < C=C1CC12C[NH+]2[B-](F)(F)F
0.0, 16.2 ± 0.7, 24.4 ± 0.7, 26.7 ± 0.7, 31.2 ± 0.7

C[C@]12CN=C[C@H](CO1)O2 < C=N/C=C\COC(C)=O < C[C@H]1O[C@@H]2C=N[C@H]1OC2 < CC1=CN=CC(O)CO1 < C=C1CN=CC(CO)O1 < C=C1CN=CC(O)CO1 < C[C@]12CN[C][C@H](CO1)O2 < CC12CN=C[C-](CO1)[OH+]2
0.0, 1.8 ± 0.6, 8.0 ± 0.6, 13.8 ± 0.6, 15.2 ± 0.6, 21.4 ± 0.6, 31.6 ± 0.6, 74.0 ± 0.6

CCC(C=O)COC < CC/C(=C/O)COC < COC[C@H]1[C@@H](C)[C@@H]1O
0.0, 5.2 ± 0.3, 18.3 ± 0.3

N=CCC(=N)C=C1CCC1 < CCCC#CC(=N)CC=N < N=CCC(N)=C=C1CCC1 < C=CNC1(C#CN)CCC1
0.0, 6.6 ± 0.7, 16.2 ± 0.7, 27.5 ± 0.7

C=CC(=O)C(=O)C(N)=O < N=C1OCC=C(O)C1=O < C=CC(=O)C(=O)C(=N)O < C=Cc1oc(=N)oc1O < N=C1OC12OCCC2=O < C=CC(=O)C1(O)OC1=N
0.0, 5.8 ± 0.7, 13.0 ± 0.6, 17.8 ± 0.6, 32.7 ± 0.6, 36.0 ± 0.6

N=C(F)C1C=NCO1 < C=NCC(=O)C(=N)F < C=NC(C=O)C(=N)F < [C-]#[N+]COCC(=N)F < N=C(F)C1[CH-][NH+]=CO1
0.0, 8.6 ± 0.6, 9.5 ± 0.6, 22.9 ± 0.6, 41.8 ± 0.6